Loss of chloromethane, calculated (gas phase, electronic energies; products apart; closed-shell steps only; from a machine-learned potential, ±0.7 kcal/mol)

reaction energy in kcal/mol
- O=C(/C=C(\O)OC(F)(F)F)CCl → CCl.O=C=CC(=O)OC(F)(F)F: 14.3
- O=C(/C=C(\O)Br)CCl → CCl.O=C=CC(=O)Br: 14.3
- CP(C)/C(O)=C/C(=O)CCl → CCl.CP(C)C(=O)C=C=O: 23.9
- O=C(/C=C\O)CCl → CCl.O=C=CC=O: 24.2
- O=C(/C=C(\O)c1ccco1)CCl → CCl.O=C=CC(=O)c1ccco1: 24.1
- N#CC/C(O)=C/C(=O)CCl → CCl.N#CCC(=O)C=C=O: 23.2
- O=C(/C=C(/O)CCl)CCCl → CCl.O=C=CC(=O)CCCl: 16.6
- CC(=O)/C=C(\O)CCl → CC(=O)C=C=O.CCl: 24.1
- COCCC(=O)/C=C(\O)CCl → CCl.COCCC(=O)C=C=O: 24.1
- O=C(/C=C(\O)CCl)CC1CC1 → CCl.O=C=CC(=O)CC1CC1: 24.0